Addition, calculated (gas phase, no zero-point energy; relative to separate molecules; closed-shell steps only; machine-learned potential)

(barrier, reaction energy; kJ/mol)
C=NCN1CC1.CC1=C(CN)N1>>CN(CN1CC1)C1(C)N=C1CN  73 ± 4  -207 ± 4
F/C=C/C1CC1.S=C1CC1CBr>>F[C@@H](CC1CC1)SC1=C[C@@H]1CBr  159 ± 4  -47 ± 4
COSC(O)P.NC#CN=S>>COSC(O)PN(S)C#CN  161 ± 9  -128 ± 3
C#C/C=C(/N)F.NC(=O)NO>>C=C(/C=C(/N)F)OC(=N)NO  172 ± 3  -42 ± 3